Calculated reactions (gas phase, no zero-point energy; relative to the pair in contact; ±0.6 kcal/mol)

C[CH:1](C(F)(F)F)[Br:2].C[S-:3]>>C[CH:1](C(F)(F)F)[S:3]C.[Br-:2]
broken C1-Br2; formed C1-S3
Ea = 13.2 kcal/mol

C1CC1C[CH2:1][Br:2].C[S-:3]>>C[S:3][CH2:1]CC1CC1.[Br-:2]
broken C1-Br2; formed C1-S3
Ea = 6.1 kcal/mol

C1CC1[CH2:1][CH2:2][Br:3].C[S-:4]>>C1CC1[CH:1]=[CH2:2].C[SH:4].[Br-:3]
broken C1-H5, C2-Br3; formed H5-S4
Ea = 16.1 kcal/mol

BrCC[CH:1]1C[CH2:2]1.C[S-:3]>>C[S:3][CH:1](CCBr)C[CH2-:2]
broken C1-C2; formed C1-S3
Ea = 44.7 kcal/mol

CC(=O)C[CH2:1][Br:2].C[S-:3]>>CC(=O)C[CH2:1][S:3]C.[Br-:2]
broken C1-Br2; formed C1-S3
Ea = 9.2 kcal/mol

CC(=O)[CH2:1][CH2:2][Br:3].C[S-:4]>>CC(=O)[CH:1]=[CH2:2].C[SH:4].[Br-:3]
broken C1-H5, C2-Br3; formed H5-S4
Ea = 14.1 kcal/mol

C[S-:2].O=C(CCBr)[CH3:1]>>C[SH:2].[O-]C(CCBr)=[CH2:1]
broken C1-H3; formed H3-S2
Ea = 15.1 kcal/mol

C[C:4](=O)[CH2:1][CH2:2][Br:3].C[S-:5]>>C[C:4](=O)[S:5]C.[Br-:3].[CH2:1]=[CH2:2]
broken C1-C4, C2-Br3; formed C4-S5
Ea = 20.9 kcal/mol

C[CH:1](Cc1ccccc1)[Br:2].C[S-:3]>>C[CH:1](Cc1ccccc1)[S:3]C.[Br-:2]
broken C1-Br2; formed C1-S3
Ea = 12.4 kcal/mol

C[CH:1]([Br:2])[CH2:3]c1ccccc1.C[S-:4]>>C/[CH:1]=[CH:3]/c1ccccc1.C[SH:4].[Br-:2]
broken C1-Br2, C3-H5; formed H5-S4
Ea = 27.4 kcal/mol

C[CH:1]([Br:2])[CH2:3][c:4]1ccccc1.C[S-:5]>>C[CH:1]=[CH2:3].C[S:5][c:4]1ccccc1.[Br-:2]
broken C1-Br2, C3-C4; formed C4-S5
Ea = 49.2 kcal/mol

C#CC[CH:1](C)[Br:2].C[S-:3]>>C#CC[CH:1](C)[S:3]C.[Br-:2]
broken C1-Br2; formed C1-S3
Ea = 10.9 kcal/mol

CC(Br)CC#[CH:1].C[S-:2]>>CC(Br)C/[C-]=[CH:1]\[S:2]C
formed C1-S2
Ea = 14.3 kcal/mol

C#[C:1]CC(C)Br.C[S-:2]>>[CH-]=[C:1](CC(C)Br)[S:2]C
formed C1-S2
Ea = 15.9 kcal/mol

C#CC[CH:2]([CH3:1])[Br:3].C[S-:4]>>C#CC[CH:2]=[CH2:1].C[SH:4].[Br-:3]
broken C1-H5, C2-Br3; formed H5-S4
Ea = 16.8 kcal/mol

C#C[CH2:3][CH:1](C)[Br:2].C[S-:4]>>C#C/[CH:3]=[CH:1]/C.C[SH:4].[Br-:2]
broken C1-Br2, C3-H5; formed H5-S4
Ea = 22.8 kcal/mol

CC[CH:1](C)[Br:2].C[S-:3]>>CC[CH:1](C)[S:3]C.[Br-:2]
broken C1-Br2; formed C1-S3
Ea = 9.7 kcal/mol